Calculated barriers (electronic energies, gas phase; relative to separate molecules; closed-shell steps only; machine-learned potential, ±0.03 eV)

# COC(=O)CC(F)(F)F.Cl
* COC(O)(Cl)CC(F)(F)F, barrier 1.01 eV  (addition)
* CO.O=C(Cl)CC(F)(F)F, barrier 1.32 eV
# CC(=O)/N=C/S.NC1=CCN[C]1
* C/C([O-])=N/C(S)C1=[NH+]CC=C1N, barrier -0.20 eV  (addition)
# C=C/C=C\OC.COC(=O)C[SiH3]
* C=C=C[C@H](OC)O[C@H](C[SiH3])OC, barrier 3.02 eV  (addition)